Easiest reactions found, calculated (electronic energies, gas phase; reactants and products apart)

{"reactant": "CC(N)SCP.NC1=C(CS)C1", "reactions_kj_mol": [{"product": "CC(N)SCP.N=C1CC1CS", "barrier": 209, "reaction_energy": -50, "error": 4, "type": "hydrogen shift, carried by another molecule"}]}


{"reactant": "C=C/N=C(/C)F.N=C=NC=O", "reactions_kj_mol": [{"product": "C/C(F)=N/C1CC(=N)N=CO1", "barrier": 104, "reaction_energy": -124, "error": 3, "type": "[4+2] cycloaddition"}, {"product": "C/C(F)=N/CCC(=N)N=C=O", "barrier": 126, "reaction_energy": -163, "error": 3, "type": "addition"}, {"product": "C/C(F)=N/C=C\\C(=N)/N=C\\O", "barrier": 140, "reaction_energy": -115, "error": 3, "type": "addition"}, {"product": "CC1(F)N=CCC(=N)N1C=O", "barrier": 155, "reaction_energy": -155, "error": 3, "type": "[4+2] cycloaddition"}]}


{"reactant": "S=C1CCPC12CC2", "reactions_kj_mol": [{"product": "C=CC1=C(S)CCP1", "barrier": 201, "reaction_energy": -19, "error": 9}, {"product": "CCC1=PCCC1=S", "barrier": 232, "reaction_energy": -54, "error": 9}, {"product": "SC1=CCPC12CC2", "barrier": 255, "reaction_energy": 24, "error": 3, "type": "[1,3] hydrogen shift"}, {"product": "SC12CCP1C21CC1", "barrier": 269, "reaction_energy": 98, "error": 2}, {"product": "C=PC1(C(=C)S)CC1", "barrier": 291, "reaction_energy": 108, "error": 9}, {"product": "C=PC1(C(C)=S)CC1", "barrier": 316, "reaction_energy": 91, "error": 9}]}


{"reactant": "S=C1C=C(OCCl)O1", "reactions_kj_mol": [{"product": "O=C(C=C=S)OCCl", "barrier": 8, "reaction_energy": -135, "error": 2, "type": "ring opening"}, {"product": "C#COCCl.O=C=S", "barrier": 182, "reaction_energy": -3, "error": 2, "type": "retro-[2+2] cycloaddition"}]}


{"reactant": "OC(Cl)CCCl.OCOC#CCl", "reactions_kj_mol": [{"product": "C=O.Cl.O=C=CCl.O=CCCCl", "barrier": 71, "reaction_energy": -14, "error": 4}]}


{"reactant": "CCC(F)=C=C(C)O", "reactions_kj_mol": [{"product": "CCC#CC(C)=O.F", "barrier": 136, "reaction_energy": 10, "error": 2, "type": "loss of hydrogen fluoride"}, {"product": "CC/C(F)=C\\C(C)=O", "barrier": 176, "reaction_energy": -111, "error": 2, "type": "[1,3] hydrogen shift"}, {"product": "C=C(O)C#CCC.F", "barrier": 228, "reaction_energy": 52, "error": 2, "type": "loss of hydrogen fluoride"}, {"product": "CC=C=C=C(C)O.F", "barrier": 263, "reaction_energy": 77, "error": 3, "type": "loss of hydrogen fluoride"}]}